Lowest calculated barriers found (electronic energies, gas phase; products apart, ions in contact; closed-shell steps only; machine-learned potential)

reaction, barrier, reaction energy (kJ/mol)
CC(=O)OC1COO1 >> C=O.CC(=O)OC=O  105 ± 9  -238 ± 1
CC(=O)OC1COO1 >> CC(=O)OOCC=O  188 ± 1  -32 ± 1
C=C(C)C(C)(O)C1=C(SS)C1 >> C=C(C)C(C)(O)C1=CC1=S.S  237 ± 3  +49 ± 3
C=C(C)C(C)(O)C1=C(SS)C1 >> C[C@H]1CSSC2=C(C2)[C@]1(C)O  256 ± 3  -67 ± 3
C=C(C)C(C)(O)C1=C(SS)C1 >> C[C@]1(O)[C@]2(C)C[C@@]3(SS)C[C@@]312  272 ± 9  +65 ± 3
C=C(C)C(C)(O)C1=C(SS)C1 >> C=C(C)/C(C)=C1C=C/1SS.O  286 ± 9  +47 ± 3
C=C(C)C(C)(O)C1=C(SS)C1 >> C=C(C)C(=C)C1=C(SS)C1.O  305 ± 3  +29 ± 3
C=C(C)C(C)(O)C1=C(SS)C1 >> C=CC.CC(=O)C1=C(SS)C1  358 ± 3  +42 ± 3
COC1=C(CCCl)CC1 >> C=C(CCCl)C(=C)OC  156 ± 3  -33 ± 3
COC1=C(CCCl)CC1 >> C=CC1=C(OC)CC1.Cl  248 ± 3  +59 ± 3
CC12C=C(O1)PC[SiH2]2 >> CC1=CC(=O)PC[SiH2]1  80 ± 2  -192 ± 2
CC12C=C(O1)PC[SiH2]2 >> CC12CC(=PC[SiH2]1)O2  265 ± 9  +21 ± 2
C/C(NN)=C(/F)CS >> C=C(F)C(=C)NN.S  180 ± 2  +70 ± 2
C/C(NN)=C(/F)CS >> CC(=C=CS)NN.F  295 ± 2  +93 ± 2
CP(C)/C(N)=N/N >> CP(C)/C(N)=[NH+]/[NH-]  267 ± 2  +101 ± 2
B/C=C(/C=C)CC >> BC1CC=C1CC  189 ± 2  +58 ± 2
B/C=C(/C=C)CC >> C/C=C1/CBCC1  265 ± 9  -77 ± 2
B/C=C(/C=C)CC >> BC=C1CCCC1  406 ± 2  -58 ± 2
N=C([O-])CCc1ccccc1 >> O=C1CCC2=C[CH-]C=CC2N1  115 ± 3  +105 ± 3
N=C([O-])CCc1ccccc1 >> CCc1ccccc1.N#C[O-]  219 ± 3  -34 ± 3
N=C([O-])CCc1ccccc1 >> O=C1CCC2=CC(C=C[CH-]2)N1  230 ± 3  +209 ± 3
N=C([O-])CCc1ccccc1 >> N/C([O-])=C/Cc1ccccc1  234 ± 3  +53 ± 3